Addition, calculated (gas phase, no zero-point energy; relative to separate molecules; closed-shell steps only; ±0.03 eV)

barrier, reaction energy in eV
C#CC[SiH2]Cl.C1=CCC=C1 | C#CC[Si@@H](Cl)[C@@H]1C=CCC1 | 1.20 | -1.22
O=C(O)C[SiH2]Cl.c1cc[nH]c1 | O=C(C[SiH2]Cl)OC1C=CNC1 | 1.56 | 0.35
Cl[SiH2]c1ccco1.O=CO | O=COC1CC=C([SiH2]Cl)O1 | 1.64 | -0.01
FC(F)(F)O[SiH2]Cl.c1c[nH]cn1 | FC(F)(F)O[Si@@H](Cl)[C@H]1CNC=N1 | 2.50 | -0.46
NC(=O)[SiH2]Cl.c1ccoc1 | O=C(NC1C=CCO1)[SiH2]Cl | 2.51 | -0.06
C=CC[SiH2]Cl.CCO | CCOCCC[SiH2]Cl | 2.52 | -0.71